C#CC/C=C/C=C with 6 partners: lowest calculated barriers found (gas phase, electronic energies; relative to the pair in contact; products in contact; closed-shell steps only; machine-learned potential, ±0.6 kcal/mol)

- hydroxide → C#CC/[C-]=C/C=C.O (barrier 6 kcal/mol, reaction energy 4 kcal/mol)
- ammonium → C#CC/C=C/[CH+]C.N (barrier 17 kcal/mol, reaction energy 16 kcal/mol)
- azide ion → C#C/C=C/[CH-]C=C.[N-]=[N+]=N (barrier 20 kcal/mol, reaction energy 18 kcal/mol)
- acetylium → C#CC/C=C/[CH+]C.C=C=O (barrier 21 kcal/mol, reaction energy 11 kcal/mol)
- dihydrogen phosphate → C=C/C=C/C/C=C/OP(=O)([O-])O (barrier 33 kcal/mol, reaction energy -21 kcal/mol)
- chloride → C=C/C=C/CCl.[C-]#C (barrier 62 kcal/mol, reaction energy 56 kcal/mol)